Easiest reactions found, calculated (electronic energies, gas phase; products apart; closed-shell steps only)

reaction, barrier, reaction energy (kcal/mol)
CN1PCOCC(Cl)S1>>CN1PCOC=CS1.Cl,41 ± 1,13 ± 1
CN1PCOCC(Cl)S1>>C=PN(C)SC(Cl)CO,52 ± 1,-1 ± 1
CN1PCOCC(Cl)S1>>CN1COCP1.S=CCl,78 ± 1,14 ± 1
C/N=C\N=C\C1CC1>>C=N/C=N\CC1CC1,36 ± 1,7 ± 1
C[C@H]1CCS[C@@]2(C)[SiH2]CC[C@H]12>>C[C-]1[SiH2]CCC2C(C)CC[S+]12,76 ± 2,46 ± 1
C[C@H]1CCS[C@@]2(C)[SiH2]CC[C@H]12>>C=C1[SiH2]CC[C@@H]1[C@@H](C)CCS,78 ± 1,22 ± 1
C[C@H]1CCS[C@@]2(C)[SiH2]CC[C@H]12>>C[C@H]1CCS[C@H](C)[C@@H]1CC=[SiH2],107 ± 1,41 ± 1
C[C@H]1CCS[C@@]2(C)[SiH2]CC[C@H]12>>CC[SiH2]C1(C)C=C(C)CCS1,120 ± 1,11 ± 1
CN(N)[SiH3]>>CN[SiH2]N,58 ± 1,-54 ± 1
CN(N)[SiH3]>>CNN[SiH3],61 ± 1,-1 ± 1
CN(N)[SiH3]>>C=N[SiH3].N,71 ± 1,-7 ± 1
CN(N)[SiH3]>>CN1N[SiH2]1.[H][H],72 ± 1,35 ± 1
CN(N)[SiH3]>>NN1C[SiH2]1.[H][H],93 ± 1,51 ± 1